Computed reactions, easiest found (gas phase, electronic energies; reactants and products apart; ±0.8 kcal/mol)

C#CC(CO)/N=C/O

| product | barrier (kcal/mol) | reaction energy (kcal/mol) |
|---|---|---|
| C#CC(CO)NC=O | 39.1 | -8.4 |
| C=C=C/N=C/O.C=O | 47.4 | 19.8 |
| C#C/C=N\CO.C=O | 62.2 | 33.3 |
| C=C=CCO.N#CO | 64.5 | 21.0 |
| O/C=N/C1C=COC1 | 82.0 | -23.2 |

C=CC(S)NN.SC1=NC1Cl

| product | barrier (kcal/mol) | reaction energy (kcal/mol) |
|---|---|---|
| C=CC(S)NN.S=C1NC1Cl | 16.8 | -0.4 |
| NN/C(S)=C/C[C@]1(S)N[C@H]1Cl | 28.1 | -31.2 |
| C=C[C@H](S)NN[C@@]1(S)N[C@@H]1Cl | 36.8 | -21.0 |
| C[C@H]([C@@H](S)NN)[C@]1(S)N=C1Cl | 37.9 | -21.2 |
| C[C@H]([C@H](S)NN)[C@@]1(S)N=C1Cl | 47.8 | -22.3 |
| NNC(S)CCN1C(S)=C1Cl | 52.3 | 19.1 |